Ring closure (ring of 4): 10 computed examples (electronic energies, gas phase; from a machine-learned potential)

(barrier; kcal/mol)
C=C(F)/C(O)=C\O>>OC1=C(F)CC1O  51.3 ± 0.5
C=C1CCC(=C)C1=CCl>>C=C1CCC2=C1C(Cl)C2  46.0 ± 0.6
C=C/C(=C/O)C(C)=O>>CC(=O)C1=CCC1O  46.1 ± 0.3
CC1CCC(=O)C1=C=S>>CC1CCC2=C1C(=S)O2  42.8 ± 0.6
CC(C)/C=C/C(=O)C#N>>CC(C)C1C=C(C#N)O1  49.3 ± 0.6
C/C=N/N=C(\CCl)NC>>CN[C@]1(CCl)N=N[C@H]1C  46.8 ± 0.7
C/C=C(\OC)C(N)=C=O>>COC1=C(N)C(=O)C1C  17.4 ± 0.6
C=NC(F)=C(F)F>>FC1=NCC1(F)F  37.9 ± 0.5
C/C=C(C)/C=C\SNS>>CC1=C[C@H](SNS)[C@@H]1C  39.2 ± 0.6
C=C(C#N)P(F)N(C)S>>C[N+]1(S)C[C-](C#N)P1F  50.2 ± 0.6